Calculated reactions (gas phase, electronic energies; closed-shell steps only)

reaction, barrier (kJ/mol)
C=C/N=C1/CN1 >> C/C=N\C1=NC1  138 ± 2
C=C/N=C1/CN1 >> C=C1N=CCN1  157 ± 9
C=C/N=C1/CN1 >> C1=NC2(C1)CN2  182 ± 2
C=C/N=C1/CN1 >> C=CNC1=CN1  393 ± 2
O=C(F)C1O[SiH2]1 >> FC1=CO[SiH2]O1  92 ± 2
O=C(F)C1O[SiH2]1 >> O=C=CO[SiH2]F  96 ± 2
O=C(F)C1O[SiH2]1 >> F.O=C=C1O[SiH2]1  263 ± 2
CON1COC(N)=CC1Cl >> C=NOC.NC(=O)/C=C\Cl  145 ± 3
CON1COC(N)=CC1Cl >> C=NOC.NC(=O)/C=C/Cl  150 ± 3
CON1COC(N)=CC1Cl >> CON1C[OH+]C([NH-])=CC1Cl  275 ± 3
CON1COC(N)=CC1Cl >> CO.NC1=CC(Cl)N=CO1  370 ± 3
C=CC(NOC)C(=C)C >> C=CC(=N)C(=C)C.CO  246 ± 3
C=CC(NOC)C(=C)C >> C=C(C)[C@@H]1[C@@H](C)N1OC  279 ± 3
C=CC(NOC)C(=C)C >> C=C1CCCC1NOC  283 ± 9
C=CC(NOC)C(=C)C >> C#CC.C/C=C/NOC  298 ± 3
C=CC(NOC)C(=C)C >> CONC1CCC=C1C  443 ± 3